Calculated relative energies of isomers, kcal/mol (gas phase, electronic energies; best shapes found; machine-learned potential, ±0.6 kcal/mol)

| isomer | energy |
|---|---|
| CCC(=S)/C(Cl)=N\O | 0 |
| CCC(=S)/C(Cl)=[NH+]\[O-] | 6 |
| CC/C(S)=C(\Cl)N=O | 7 |
| CCC(=S)C(Cl)N=O | 15 |
| C/C=C1/SN(O)C1Cl | 18 |
| CCC1=C(Cl)N(O)S1 | 21 |